Calculated reactions, lowest barriers found (gas phase, no zero-point energy; reactants and products apart; machine-learned potential)

reaction, barrier, reaction energy (kJ/mol)
C=C=CNNC.NC1=C(Cl)C1N -> C=C(/C=N/NC)[C@@]1(Cl)[C@H](N)[C@@H]1N | 73 ± 4 | -281 ± 4
C/C(=C/N)CO.O=C(S)C1CN1 -> C[C@@](CN)(CO)OC(=S)[C@H]1CN1 | 113 ± 4 | -21 ± 4
CC(C)N=C=C=NCCl -> C=CC.N#C/C=N/CCl | 114 ± 3 | -76 ± 3
CC(C)N=C=C=NCCl -> CC(C)=N[C]/C=N\CCl | 164 ± 3 | -8 ± 3
CC(C)N=C=C=NCCl -> CC(C)/N=C(\C#N)CCl | 190 ± 9 | -197 ± 3
CC(C)N=C=C=NCCl -> N#CCCl.[C-]#[N+]C(C)C | 245 ± 3 | -95 ± 3